Loss of propene, calculated (electronic energies, gas phase; products apart; closed-shell steps only)

(barrier, reaction energy; kcal/mol)
C=C(CC)NC(C)C → C=CC.CCC(C)=N: 56.8 ± 0.6, +16.2 ± 0.6
C=CCC(C)CCl → C/C=C/Cl.C=CC: 60.8 ± 0.5, +23.9 ± 0.5
C=CCC(C)CCl → C=CC.C=CCCl: 61.3 ± 0.5, +25.6 ± 0.5
C=C(C)C(=C)/N=C\O → C=C=NC=O.C=CC: 64.8 ± 0.6, +33.3 ± 0.6
CCCOC1OC1(C)C → C=CC.CC1(C)OC1O: 71.5 ± 0.4, +16.2 ± 0.4
C#CCCOCCC → C#CCCO.C=CC: 73.7 ± 0.4, +15.4 ± 0.3
C=C(CC)NC(C)C → C=C(N)CC.C=CC: 77.0 ± 0.6, +20.5 ± 0.6
CC(C)[C@@H](N)[C@H](C)[C@@H](C)N → C=CC.C[C@@H](N)[C@@H](C)CN: 111.5 ± 0.7, +24.4 ± 0.7